Easiest reactions found, calculated (electronic energies, gas phase; reactants and products apart)

**C=C1C(=O)C1P.CC(S)=C1CC1**

| product | reaction energy (kcal/mol) | barrier (kcal/mol) | kind |
|---|---|---|---|
| C=C1[C@H](P)[C@@]1(O)C1(C(C)=S)CC1 | -40.9 ± 0.8 | 11.6 ± 0.8 | addition |
| CC(=S)C1([C@]2(C)C(=O)[C@H]2P)CC1 | -50.1 ± 0.8 | 20.9 ± 0.9 | addition |
| CC(S)(CC1=C(P)C1=O)C1CC1 | -47.5 ± 0.8 | 25.5 ± 0.8 | addition |

**CNC1(C)C=C(C)S1**

| product | reaction energy (kcal/mol) | barrier (kcal/mol) | kind |
|---|---|---|---|
| CN/C(C)=C\C(C)=S | -16.3 ± 0.6 | 12.1 ± 0.6 | ring opening |
| C/N=C(\C)CC(C)=S | -4.0 ± 0.6 | 41.9 ± 0.6 |  |
| C=N.CC1=CC(C)S1 | 21.8 ± 0.6 | 58.8 ± 0.6 |  |

**C=C(Cl)/C(N=O)=C(/C)Br**

| product | reaction energy (kcal/mol) | barrier (kcal/mol) | kind |
|---|---|---|---|
| C=C(Cl)/C(=N/O)C(=C)Br | -11.3 ± 0.6 | 21.6 ± 0.7 | [1,5] hydrogen shift |
| CC(Br)=C=C(Cl)CN=O | 16.1 ± 0.7 | 38.6 ± 0.6 | [1,3] shift of a group |
| C=C(Cl)C1=NOCC1Br | -24.4 ± 0.6 | 65.1 ± 0.7 |  |
| C=C=C(N=O)C(=C)Br.Cl | 32.4 ± 0.6 | 67.8 ± 0.6 | loss of hydrogen chloride |
| Br.C=C=C(N=O)C(=C)Cl | 33.7 ± 0.6 | 73.2 ± 0.7 | loss of hydrogen bromide |

**C[C@]1(Cl)C(=O)[C@H]2CN21**

| product | reaction energy (kcal/mol) | barrier (kcal/mol) | kind |
|---|---|---|---|
| C/C(Cl)=N/CC=C=O | -17.6 ± 0.6 | 26.7 ± 0.6 |  |
| CC1=NCC(Cl)C1=O | -35.7 ± 0.6 | 45.3 ± 2.2 |  |
| C=C1C(=O)C2CN12.Cl | 21.8 ± 0.6 | 53.5 ± 0.6 | loss of hydrogen chloride |
| CC1(Cl)C([O-])=C2C[NH+]21 | 40.9 ± 0.6 | 58.4 ± 0.6 | [1,2] hydrogen shift |
| CC1=NC(CCl)C1=O | -15.1 ± 0.6 | 63.6 ± 0.7 |  |

**C=CNSC(=O)C(=C)C**

| product | reaction energy (kcal/mol) | barrier (kcal/mol) | kind |
|---|---|---|---|
| C=C(C)C(=S)OCC=N | 1.2 ± 0.6 | 47.0 ± 0.6 | [3,3] sigmatropic shift |
| CC1(C)CC=NSC1=O | -23.9 ± 0.6 | 51.4 ± 0.6 |  |
| C=CN1SC1(O)C(=C)C | 23.7 ± 0.6 | 55.4 ± 2.1 |  |
| C=C(C)C(=O)S/N=C/C | -3.2 ± 0.6 | 61.9 ± 0.6 | [1,3] hydrogen shift |

**C[C@H]1C[C@@H]1C(=O)CO**

| product | reaction energy (kcal/mol) | barrier (kcal/mol) | kind |
|---|---|---|---|
| C[C@H]1C[C@@H]1[C@@]1(O)CO1 | 23.2 ± 0.3 | 54.5 ± 0.3 |  |
| C=C(C)/C=C(\O)CO | 5.4 ± 0.3 | 67.4 ± 0.5 |  |
| CC1CC1.O=C=CO | 48.5 ± 0.3 | 83.2 ± 0.3 |  |
| CC1CCC(=O)CO1 | -12.2 ± 0.3 | 89.1 ± 0.3 |  |
| C=O.C[C@H]1C[C@@H]1C=O | 27.4 ± 0.3 | 106.5 ± 0.3 | loss of formaldehyde |

**CSC1(Cl)OCN1F**

| product | reaction energy (kcal/mol) | barrier (kcal/mol) | kind |
|---|---|---|---|
| C=NF.CSC(=O)Cl | -22.7 ± 0.6 | 35.2 ± 0.6 | retro-[2+2] cycloaddition |
| CSC1(F)OCN1Cl | -27.3 ± 0.6 | 36.8 ± 0.6 |  |
| CSN1COC1(F)Cl | -46.1 ± 0.6 | 41.7 ± 0.6 |  |
| C=O.CS/C(Cl)=N\F | 1.7 ± 0.6 | 45.8 ± 0.6 | retro-[2+2] cycloaddition |
| C=O.CS/C(Cl)=N/F | -2.0 ± 0.6 | 47.3 ± 0.6 | retro-[2+2] cycloaddition |

**CC1=C=NCP(C)C1O**

| product | reaction energy (kcal/mol) | barrier (kcal/mol) | kind |
|---|---|---|---|
| C/C(C#N)=C\O.C=PC | -13.2 ± 0.6 | 11.2 ± 0.6 | retro-[4+2] cycloaddition |
| CC#CNCP(C)C=O | 0.5 ± 0.6 | 33.3 ± 0.6 |  |
| C/P=C/O.C=NC#CC | 29.7 ± 0.6 | 36.2 ± 0.7 | retro-[4+2] cycloaddition |